[3,3] sigmatropic shift: 10 computed examples (electronic energies, gas phase; closed-shell steps only)

(barrier, reaction energy; eV)
O=C=CC1CC1=S → C=C1C=CC(=O)S1: 0.42 ± 0.02, -2.35 ± 0.02
O=CON=C=CO → N#CC(O)OC=O: 0.46 ± 0.02, -2.84 ± 0.02
C=C(CO)COC#CO → C=C(CO)CC(O)=C=O: 0.73 ± 0.02, -1.84 ± 0.02
CC#CSC=C=C(C)C → C#CC(C)(C)C(C)=C=S: 1.11 ± 0.03, -0.40 ± 0.03
C=C=C=CC(C)(F)N=C → C#CC(=C)C/N=C(/C)F: 1.19 ± 0.03, -0.66 ± 0.03
CC1=COC1C(=C=C=O)CN → CC1=COC1C(=O)C#CCN: 1.52 ± 0.03, 0.07 ± 0.03
C#C[C@@H]1CO[C@]1(C)C(=O)[SiH3] → C/C1=C(/[SiH3])OC=C=CCO1: 2.04 ± 0.03, 1.10 ± 0.03
C=C(C)C(S)C(F)=C=CSC → CSC(C#CF)C/C(C)=C\S: 2.05 ± 0.03, 0.76 ± 0.03
C=C(C)[C@@H]1NC=C[C@@H]1Cl → CC1=CNC(/C=C/Cl)C1: 2.70 ± 0.09, 0.10 ± 0.03
C=C1C2CC(F)=NCN12 → C=C(F)N1CC2=CN2C1: 3.23 ± 0.03, 2.64 ± 0.03